Cycloaddition: 6 computed examples (electronic energies, gas phase; relative to separate molecules; from a machine-learned potential)

(barrier; kcal/mol)
Nc1ccc(CF)cc1.O=[O+][O-] | NC1=C[C@H]2OOO[C@@]2(CF)C=C1 | 7.9 ± 0.9
FCCc1ccccc1.O=[O+][O-] | FCC[C@]12C=CC=C[C@H]1OOO2 | 11.7 ± 0.8
C1=C2CC2NO1.C1=CSNOC1 | [CH-]1C2CON[S+]1C13CC1NOC23 | 15.1 ± 0.9
S=C=C1C=CS1.SC1=C(Cl)SC1 | S=C=C1SC2C1[S+]1CC2(S)[C-]1Cl | 20.5 ± 0.9
C#[N+][O-].FCc1ccccc1 | FC[C@]12C=CC=C[C@H]1ON=C2 | 21.6 ± 0.8
C#[N+][O-].FCc1ccccc1 | [O-][N+]1=C[C@]2(CF)C=CC=C[C@H]12 | 40.1 ± 2.2